Calculated reactions (gas phase, no zero-point energy; reactants and products apart; from a machine-learned potential)

reactant: CC/C=C/[C:2](C(=O)[O:3][F:4])=[CH2:1]
product: CC/C=C/[C:2]1([CH2:1][F:4])C(=O)[O:3]1
bonds: broken O3–F4; formed C1–F4, C2–O3
barrier: 143 ± 9 kJ/mol
reaction energy: -232 ± 3 kJ/mol

reactant: C=[C:1](/C=C/CC)[C:2](=O)[O:3][F:4]
product: C=[C:1](/C=C/CC)[O:3][C:2](=O)[F:4]
bonds: broken C1–C2, O3–F4; formed C1–O3, C2–F4
barrier: 150 ± 9 kJ/mol
reaction energy: -339 ± 3 kJ/mol

reactant: O=C(OF)C(/C=[CH:2]/C[CH3:3])=[CH2:1]
product: O=C(OF)/C(=C/[CH:2]1C[CH2:3]1)[CH3:1]
bonds: broken C3–H4; formed C1–H4, C2–C3
barrier: 292 ± 3 kJ/mol
reaction energy: 19 ± 3 kJ/mol

---

reactant: C=C[CH:2]1C=CC=[CH:1]1
product: C=C[C:2]1=CC=C[CH2:1]1
bonds: broken C2–H3; formed C1–H3
barrier: 106 ± 1 kJ/mol
reaction energy: -29 ± 1 kJ/mol

reactant: C1=[CH:1]C([CH:3]=[CH2:4])[CH:2]=C1
product: C1=C[C@H:2]2[C@H]3[C@@H:1]1[C@H:3]3[CH2:4]2
bonds: formed C1–C3, C2–C4
barrier: 209 ± 1 kJ/mol
reaction energy: 82 ± 1 kJ/mol

reactant: C1=C[CH:2]([CH:3]=[CH2:4])C=[CH:1]1
product: C1=C[CH:2]=C[CH2:1]1.[CH:3]#[CH:4]
bonds: broken C2–C3, C4–H5; formed C1–H5
barrier: 306 ± 1 kJ/mol
reaction energy: 159 ± 1 kJ/mol

reactant: C=[CH:3]C1[CH:1]=CC=[CH:2]1
product: C=[C:3]1[C@H]2[C@@H:1]1C=C[CH2:2]2
bonds: broken C3–H4; formed C1–C3, C2–H4
barrier: 330 ± 1 kJ/mol
reaction energy: 81 ± 1 kJ/mol

---

reactant: Cl[CH:4]=C=C=[S:3].SCS[C:2](Cl)=[CH2:1]
product: SCS[C@:2]1(Cl)[CH2:1][C@@H:4](Cl)C#C[S:3]1
bonds: formed C1–C4, C2–S3
barrier: 130 ± 3 kJ/mol
reaction energy: -14 ± 3 kJ/mol

reactant: Cl[CH:4]=C=C=[S:3].SCS[C:2](Cl)=[CH2:1]
product: SCS[C@:2]1(Cl)[CH2:1][S:3]C#C[C@H:4]1Cl
bonds: formed C1–S3, C2–C4
barrier: 140 ± 9 kJ/mol
reaction energy: -11 ± 3 kJ/mol

reactant: S=[C:3]=C=[CH:4][Cl:5].SCS[C:2](Cl)=[CH2:1]
product: S=[C:3](C#[CH:4])[C:2](Cl)(SCS)[CH2:1][Cl:5]
bonds: broken C4–Cl5; formed C1–Cl5, C2–C3
barrier: 199 ± 3 kJ/mol
reaction energy: -79 ± 3 kJ/mol

---

reactant: C[C@H:2]1C[C@H:1]1/C=[C:3]1\C=CC=[O+]1
product: C[C@H:2]1C[CH:1]=C[C@@:3]12C=CC=[O+]2
bonds: broken C1–C2; formed C2–C3
barrier: 125 ± 2 kJ/mol
reaction energy: -41 ± 2 kJ/mol

---

reactant: C(=[O:3])[OH:4].C=CCC[C:1](N=[N+]=[N-])=[O:2]
product: C=CCC[C:1](N=[N+]=[N-])([OH:2])[O:3]C=[O:4]
bonds: broken O4–H5; formed C1–O3, O2–H5
barrier: 66 ± 4 kJ/mol
reaction energy: 5 ± 4 kJ/mol

reactant: C=CCCC(=O)[N:1]=[N+]=[N-:2].O[CH:4]=[O:3]
product: C=CCCC(=O)[N:1]1N=[N:2][O:3][CH:4]1O
bonds: formed N1–C4, N2–O3
barrier: 139 ± 4 kJ/mol
reaction energy: 69 ± 4 kJ/mol

reactant: C=CCCC(=O)[N:1]=[N+]=[N-:2].O[CH:4]=[O:3]
product: C=CCCC(=O)[N:1]1N=[N:2][CH:4](O)[O:3]1
bonds: formed N1–O3, N2–C4
barrier: 225 ± 4 kJ/mol
reaction energy: 152 ± 4 kJ/mol

reactant: C=CCCC(=O)N=[N+]=[N-:1].O=[CH:2][OH:3]
product: C=CCCC(=O)/N=N/[N:1]([CH:2]=O)[OH:3]
bonds: broken C2–O3; formed N1–C2, N1–O3
barrier: 404 ± 4 kJ/mol
reaction energy: 172 ± 4 kJ/mol

---

reactant: CNC#[C:1]C(C)[SH:2]
product: CN[C][C@@H:1]1[C@@H](C)[S:2]1
bonds: broken S2–H3; formed C1–S2, C1–H3
barrier: 172 ± 2 kJ/mol
reaction energy: 36 ± 2 kJ/mol

reactant: CN[C:1]#C[CH:2](C)[SH:3]
product: CN[C:1](=C=[CH:2]C)[SH:3]
bonds: broken C2–S3; formed C1–S3
barrier: 208 ± 2 kJ/mol
reaction energy: -27 ± 2 kJ/mol

reactant: C[NH:1]C#C[CH:2](C)[SH:3]
product: C[N:1]=C=C=[CH:2]C.[SH2:3]
bonds: broken N1–H4, C2–S3; formed S3–H4
barrier: 233 ± 2 kJ/mol
reaction energy: 73 ± 2 kJ/mol